Computed reactions, easiest found (gas phase, no zero-point energy; products apart)

{
 "reactant": "PC1CC2=C1C=CC2",
 "reactions_kj_mol": [
  {
   "product": "C=C1CC=C/C1=C\\P",
   "reaction_energy": -102,
   "barrier": 121,
   "error": 2,
   "type": "ring opening"
  },
  {
   "product": "PC1CC2=CCC=C21",
   "reaction_energy": -2,
   "barrier": 124,
   "error": 2,
   "type": "[1,5] hydrogen shift"
  },
  {
   "product": "P[C@@H]1C[C@@H]2C=CC=C12",
   "reaction_energy": -20,
   "barrier": 132,
   "error": 2,
   "type": "[1,5] hydrogen shift"
  },
  {
   "product": "C=C1CC=C/C1=C/P",
   "reaction_energy": -98,
   "barrier": 148,
   "error": 2,
   "type": "ring opening"
  },
  {
   "product": "C1=C[C@@]23P[C@@H]2C[C@H]3C1",
   "reaction_energy": -50,
   "barrier": 216,
   "error": 9
  },
  {
   "product": "C1=C2[C@@H]3C[C@@]2(CC1)P3",
   "reaction_energy": 47,
   "barrier": 263,
   "error": 2
  },
  {
   "product": "PC1C=C2CCC=C21",
   "reaction_energy": 19,
   "barrier": 333,
   "error": 2,
   "type": "[1,5] hydrogen shift"
  }
 ]
}

{
 "reactant": "O/N=C(\\O)Br",
 "reactions_kj_mol": [
  {
   "product": "O.O=C=NBr",
   "reaction_energy": -51,
   "barrier": 105,
   "error": 2,
   "type": "loss of water"
  },
  {
   "product": "O=C(Br)NO",
   "reaction_energy": -38,
   "barrier": 229,
   "error": 2
  },
  {
   "product": "OC(O)=NBr",
   "reaction_energy": -108,
   "barrier": 267,
   "error": 3
  }
 ]
}